Calculated reaction energies (gas phase, electronic energies; relative to separate molecules; ±0.8 kcal/mol)

C=C1CSSC1.CC1C(=N)N1O

| product | reaction energy (kcal/mol) | kind |
|---|---|---|
| C=C(CSO)CSNC1=NC1C | -25.7 |  |